Easiest reactions found, calculated (gas phase, no zero-point energy)

Reactions of O=C(O)[C@H]1[C@H]2C=C[C@H]21

| product | reaction energy (kcal/mol) | barrier (kcal/mol) | kind |
|---|---|---|---|
| O=C(O)C1C=CC=C1 | -46.5 ± 0.3 | 27.4 ± 2.1 | ring opening |
| OC1=C[C@H]2C=C[C@H]2O1 | -4.4 ± 0.3 | 28.1 ± 0.3 | [3,3] sigmatropic shift |
| O=C=C[C@H]1C=C[C@H]1O | 4.7 ± 0.3 | 44.9 ± 0.4 |  |
| OC(O)=C1[C@@H]2C=C[C@H]12 | 35.9 ± 0.3 | 76.1 ± 0.3 | [1,3] hydrogen shift |